Calculated reactions (gas phase, no zero-point energy; products apart; closed-shell steps only; machine-learned potential, ±0.02 eV)

CC[CH2:1][O:2][N:3](CC)C(O)=[O:4]>>CC[CH:1]=[O:2].CC[N:3]=C(O)[OH:4]
broken C1–H5, O2–N3; formed O4–H5
barrier 2.31 eV, ΔE -0.52 eV

CCCO[N:1](C(O)=[O:4])[CH2:2][CH3:3]>>CCCO[N:1]=C(O)[OH:4].[CH2:2]=[CH2:3]
broken N1–C2, C3–H5; formed O4–H5
barrier 2.65 eV, ΔE 1.49 eV

CCC[O:1][N:2](C(=O)O)[CH2:3]C>>C/[CH:3]=[N:2]\C(=O)O.CCC[OH:1]
broken O1–N2, C3–H4; formed O1–H4
barrier 2.90 eV, ΔE -0.64 eV

C/C=C1\SC[C:1]1([OH:2])[F:3]>>C/C=C1\SC[C:1]1=[O:2].[FH:3]
broken C1–F3, O2–H4; formed F3–H4
barrier 1.75 eV, ΔE 0.16 eV

C/C=C1\S[CH2:1][C:2]1(O)[F:3]>>C/C=C1\S[CH:1]=[C:2]1O.[FH:3]
broken C1–H4, C2–F3; formed F3–H4
barrier 2.66 eV, ΔE 0.99 eV

C/C=C1\S[CH2:1][C:2]1(F)[OH:3]>>C/C=C1\S[CH:1]=[C:2]1F.[OH2:3]
broken C1–H4, C2–O3; formed O3–H4
barrier 3.52 eV, ΔE 1.17 eV

CCC(CC(C)(C)[OH:3])=[C:1]=[O:2]>>CCC1=[C:1]([OH:2])[O:3]C(C)(C)C1
broken O3–H4; formed C1–O3, O2–H4
barrier 1.72 eV, ΔE -0.51 eV

CC[C:1](CC(C)(C)[OH:3])=[C:2]=O>>CC[CH:1]1CC(C)(C)[O:3][C:2]1=O
broken O3–H4; formed C1–H4, C2–O3
barrier 1.93 eV, ΔE -1.55 eV

CC[C:1](CC(C)(O)[CH3:3])=[C:2]=O>>CC[C@H:1]1C[C@@](C)(O)[CH2:3][C:2]1=O
broken C3–H4; formed C1–H4, C2–C3
barrier 2.82 eV, ΔE -0.99 eV

CC(C)(O)C[C:3](=C=[O:4])[CH2:2][CH3:1]>>CC(C)(O)C[C:3]#C[OH:4].[CH2:1]=[CH2:2]
broken C1–H5, C2–C3; formed O4–H5
barrier 3.00 eV, ΔE 2.32 eV

CCC(=C=O)C[C:1](C)([CH3:2])[OH:3]>>CCC(=C=O)C[C:1](C)=[O:3].[CH4:2]
broken C1–C2, O3–H4; formed C2–H4
barrier 3.73 eV, ΔE 0.35 eV

CCC(=C=O)[CH2:1][C:2](C)(C)[OH:3]>>CCC(=C=O)[CH3:1].C[C:2](C)=[O:3]
broken C1–C2, O3–H4; formed C1–H4
barrier 3.78 eV, ΔE 0.42 eV

C/C=C\C(C)(F)/C([OH:1])=[N:2]\C>>C/C=C\C(C)(F)C(=[O:1])[NH:2]C
broken O1–H3; formed N2–H3
barrier 1.35 eV, ΔE -0.83 eV

C[NH+](C)/C(=[CH:1]\OC(F)(F)F)[O-:2]>>C[NH+](C)/C(=[C-:1]\OC(F)(F)F)[OH:2]
broken C1–H3; formed O2–H3
barrier 3.23 eV, ΔE 1.87 eV

C[C:1]1([PH:2]CN)C(=[O:4])[CH2:3]1>>C/[C:1](C(=[CH2:3])[OH:4])=[P:2]\CN
broken C1–C3, P2–H5; formed O4–H5
barrier 1.28 eV, ΔE -0.63 eV

C[C:1]1([PH:2]CN)C(=O)[CH2:3]1>>C/[C:1](C(=O)[CH3:3])=[P:2]\CN
broken C1–C3, P2–H4; formed C3–H4
barrier 1.45 eV, ΔE -1.11 eV

C[C:1]1(PCN)[CH2:2][C:3]1=O>>C[C:1](PCN)=[CH2:2].[O+]#[C-:3]
broken C1–C3, C2–C3
barrier 1.54 eV, ΔE -0.70 eV

C[C:1]1([PH:2]CN)C[C:3]1=O>>C/[C:1](C[CH:3]=O)=[P:2]\CN
broken C1–C3, P2–H4; formed C3–H4
barrier 1.72 eV, ΔE -0.73 eV

C[C:1]1([PH:2]CN)C[C:3]1=O>>C/[C:1](C[CH:3]=O)=[P:2]/CN
broken C1–C3, P2–H4; formed C3–H4
barrier 1.75 eV, ΔE -0.76 eV